Calculated start, saddle point and product (gas phase, no zero-point energy; ±0.5 kcal/mol)

CC1=C(N)ON1F → C/C(=N\F)C(N)=O (ring opening)

12
reactant, positions in Å
C -1.303 1.071 0.330
C -0.251 0.222 -0.263
C 0.739 -0.625 0.033
N 1.403 -1.181 1.088
O 1.153 -0.865 -1.272
N 0.173 0.187 -1.653
F -0.822 -0.493 -2.406
H -2.275 0.844 -0.105
H -1.361 0.881 1.399
H -1.100 2.132 0.181
H 2.209 -1.718 0.814
H 1.593 -0.556 1.853

12
transition state, 6.1 kcal/mol above the reactant
C -1.297 0.958 0.321
C -0.203 0.198 -0.324
C 0.799 -0.663 -0.016
N 1.440 -1.070 1.110
O 1.208 -1.072 -1.222
N 0.163 0.244 -1.684
F -0.996 -0.085 -2.463
H -2.261 0.680 -0.104
H -1.320 0.720 1.382
H -1.173 2.035 0.213
H 2.238 -1.660 0.950
H 1.562 -0.386 1.836

12
product, -75.9 kcal/mol relative to the reactant
C -1.600 -0.429 0.127
C -0.278 0.200 -0.138
C 0.975 -0.539 0.284
N 2.138 0.110 0.081
O 0.884 -1.642 0.785
N -0.060 1.331 -0.685
F -1.270 1.953 -1.019
H -2.297 -0.199 -0.673
H -1.465 -1.499 0.237
H -2.008 -0.035 1.057
H 2.990 -0.359 0.319
H 2.150 1.004 -0.375

Bond lengths, start to saddle to product (Å; atoms in order): O5–N6 1.49, 1.74, 3.45